Computed activation energies (gas phase, electronic energies; relative to separate molecules; from a machine-learned potential, ±3 kJ/mol)

**N#CCC1CO1.O=[N+]([O-])O**
* N#C/C=C/CO.O=[N+]([O-])O, activation energy 126 kJ/mol